Computed reactions and their energies (gas phase, no zero-point energy; reactants and products apart; closed-shell steps only; from a machine-learned potential)

From C/C(CS)=C(/Br)C(C)C
1. CC(C)[C@H](Br)[C@@]1(C)CS1; energy change -16 ± 3 kJ/mol
2. Br.CC(C)=C=C(C)CS; energy change 124 ± 3 kJ/mol
3. C.C=C(CS)/C(Br)=C/C; energy change 95 ± 3 kJ/mol
4. C/C=C(/Br)C(C)C.C=S; energy change 123 ± 3 kJ/mol

---

From CC(N)C(N)=C=C=O
1. CC(N)C(=N)C=C=O; energy change -23 ± 2 kJ/mol
2. C[C@H]1N[C@]1(N)C=C=O; energy change 65 ± 2 kJ/mol
3. CC1NC(O)=C=C1N; energy change 62 ± 2 kJ/mol
4. CC1NC(=O)C=C1N; energy change -159 ± 2 kJ/mol
5. CCN.N=C=C=C=O; energy change 111 ± 2 kJ/mol

---

From OCC(CO)c1ccc(F)cc1
1. C=O.OC/C=C1/C=CC(F)=CC1; energy change 214 ± 4 kJ/mol
2. C=O.OCCc1ccc(F)cc1; energy change 81 ± 4 kJ/mol

---

From CN1C=C=NC(=N)CS1
1. C/N=C/C1=NC(=N)CS1; energy change -224 ± 3 kJ/mol
2. C/N=C\C1=NC(=N)CS1; energy change -197 ± 3 kJ/mol
3. CN1C#CN=C(N)CS1; energy change 73 ± 3 kJ/mol

---

From CC#COCl.CCSC=O
1. CCSC(Cl)OC(C)=C=O; energy change -268 ± 3 kJ/mol

---

From C=C(CF)SB(C)P(C)CO
1. CB1SC(CF)COCP1C; energy change -46 ± 3 kJ/mol
2. C=C(CF)SB(C)P(=C)(C)O; energy change -6 ± 3 kJ/mol
3. C=C(CF)SB(C)PC.C=O; energy change 78 ± 3 kJ/mol
4. CP(CO)B1CCC(CF)S1; energy change -87 ± 3 kJ/mol

---

From COC1NN1.c1noc2c1OCN2
1. C=Nc1oncc1O.COC1NN1; energy change -66 ± 4 kJ/mol
2. COC1(C23NCOC2=CNO3)NN1; energy change -26 ± 4 kJ/mol

---

From COC(CO)CO
1. CO.O/C=C/CO; energy change 57 ± 1 kJ/mol
2. CO.O/C=C\CO; energy change 48 ± 1 kJ/mol
3. CO.OCC1CO1; energy change 112 ± 1 kJ/mol
4. C=C(CO)OC.O; energy change 33 ± 1 kJ/mol
5. COCC(O)CO; energy change -16 ± 1 kJ/mol
6. COC(C=O)CO.[H][H]; energy change 107 ± 1 kJ/mol
7. OCC1COCO1.[H][H]; energy change 82 ± 1 kJ/mol
8. C=O.COCCO; energy change 81 ± 1 kJ/mol
9. O.OCC1CCO1; energy change 37 ± 1 kJ/mol
10. COC(O)CCO; energy change -45 ± 1 kJ/mol

---

From CCC1(O)[SH+][BH-]1CO
1. CCC1=[S+][BH-]1CO.O; energy change 50 ± 2 kJ/mol
2. CC.OCBC(O)=S; energy change 54 ± 2 kJ/mol

---

From CSC1CNC=N1
1. C1=NC=NC1.CS; energy change 75 ± 2 kJ/mol
2. C1=NCNC1.C=S; energy change 149 ± 2 kJ/mol
3. C1S[C@H]2CN[C@@H]1N2; energy change -3 ± 2 kJ/mol
4. CSC/C=N\C=N; energy change 58 ± 2 kJ/mol
5. [CH2-]/[NH+]=C/N=C/SC; energy change 179 ± 2 kJ/mol
6. CS/C(C)=N/C=N; energy change 18 ± 2 kJ/mol

---

From CC=C=NC=O.S=NN1OC2=C1CC2
1. C/C=C1\N=COSN1/N=C1\CCC1=O; energy change -559 ± 4 kJ/mol

---

From O=C=C(O)Cl.SCCCCl
1. O=C(SCCCCl)C(O)Cl; energy change -212 ± 3 kJ/mol
2. O=C(Cl)C(O)(Cl)CCCS; energy change -213 ± 3 kJ/mol